Easiest reactions found, calculated (gas phase, no zero-point energy; relative to separate molecules; machine-learned potential)

reactant: CSC1C=CCC1.O=[O+][O-]
product: CS[C@@H]1CC[C@H]2OOO[C@H]21
barrier: 15 ± 3 kJ/mol
reaction energy: -249 ± 3 kJ/mol

reactant: CSC1C=CCC1.O=[O+][O-]
product: CSC1C=C(OOO)CC1
barrier: 143 ± 9 kJ/mol
reaction energy: -196 ± 3 kJ/mol

reactant: CSC1C=CCC1.O=[O+][O-]
product: CSC1CCC=C1OOO
barrier: 150 ± 9 kJ/mol
reaction energy: -194 ± 3 kJ/mol

* * *

reactant: C1=CC(c2cccs2)CC1.O=CO
product: O=CO[C@@H]1CC[C@@H](c2cccs2)C1
barrier: 133 ± 4 kJ/mol
reaction energy: -62 ± 4 kJ/mol

reactant: C1=CC(c2cccs2)CC1.O=CO
product: O=CO[C@@H]1CCC[C@@H]1c1cccs1
barrier: 146 ± 4 kJ/mol
reaction energy: -62 ± 4 kJ/mol

reactant: C1=CC(c2cccs2)CC1.O=CO
product: OC(O)C1C=C(c2cccs2)CC1
barrier: 170 ± 4 kJ/mol
reaction energy: -39 ± 4 kJ/mol

reactant: C1=CC(c2cccs2)CC1.O=CO
product: OC(O)[C@@H]1C=CC[C@H]1c1cccs1
barrier: 184 ± 4 kJ/mol
reaction energy: -15 ± 4 kJ/mol

reactant: C1=CC(c2cccs2)CC1.O=CO
product: OCOC1C=C(c2cccs2)CC1
barrier: 216 ± 4 kJ/mol
reaction energy: 19 ± 4 kJ/mol

* * *

reactant: C=CC=C.CS(=O)C1C=CCC1
product: C=CC(C)C1C=CCC1S(C)=O
barrier: 152 ± 4 kJ/mol
reaction energy: -91 ± 4 kJ/mol

reactant: C=CC=C.CS(=O)C1C=CCC1
product: C=CCCO[S+](C)[C-]1C=CCC1
barrier: 267 ± 4 kJ/mol
reaction energy: 53 ± 4 kJ/mol